Easiest reactions found, calculated (electronic energies, gas phase; relative to separate molecules; products apart, ions in contact)

product, barrier, reaction energy (kJ/mol)

# CS/C([O-])=C/S(C)=O
[CH2-][S+](O)/C=C(\[O-])SC	188 ± 2	+110 ± 2  ([1,3] hydrogen shift)
CS/C([O-])=[C-]/[S+](C)O	237 ± 2	+180 ± 2  ([1,3] hydrogen shift)
CS(=O)/C=C(\O)C[S-]	286 ± 2	+3 ± 2
C=[S+]/C=C(\[O-])O.C[S-]	376 ± 2	+103 ± 3

---

# O=C(/C=C\C(O)Oc1ccccc1)CO
O=C/C=C\C(=O)CO.Oc1ccccc1	208 ± 3	+49 ± 3

---

# O=CC12[CH-][S+]1O2.O[C@]12C[C@H]1N2
O/C=C1/OS[C@H]1N1[C@@H]2C[C@@]21O	111 ± 3	-31 ± 3

---

# CC(N)=C=C(N)C1(P)ON1C
C/N=C(/OP)C(N)=C=C(C)N	140 ± 9	-221 ± 3
C=NC(O)(P)C(=N)/C=C(/C)N	171 ± 3	-283 ± 3
CC(N)=C=C(N)C(=P)N(C)O	195 ± 3	-40 ± 3
C=NC(O)(P)C(N)=C=C(C)N	205 ± 9	-172 ± 3

---

# N=C1CNN1S
N=C1C[NH2+]N1[S-]	147 ± 2	+113 ± 2  ([1,3] hydrogen shift)
NC12CN1N2S	349 ± 2	+117 ± 2
CNN(S)C#N	379 ± 2	-11 ± 2

---

# COC(=S)OCC(O)O
CO[C@]1(S)OC[C@@H](O)O1	185 ± 3	+24 ± 3
CO[C@]1(S)OC[C@H](O)O1	192 ± 3	+27 ± 3
COC(=S)OCC=O.O	211 ± 3	+56 ± 3  (loss of water)
C=C(O)O.COC(=O)S	227 ± 3	+24 ± 3
CO.OC1COC(=S)O1	255 ± 3	+54 ± 3  (loss of methanol)
COC(=S)OC(O)CO	289 ± 3	+14 ± 3
COC(=S)O/C=C/O.O	336 ± 3	+96 ± 3  (loss of water)
COC(=S)OC.O=CO	366 ± 3	+22 ± 3  (loss of formic acid)